Computed reactions, easiest found (electronic energies, gas phase; reactants and products apart; closed-shell steps only; machine-learned potential)

reactant: C=C1NC(C)(N)C(=N)O1
product: CC(=N)OC(=N)C(C)=N
barrier: 51.6 ± 0.6 kcal/mol
reaction energy: 2.9 ± 0.7 kcal/mol

reactant: C=C1NC(C)(N)C(=N)O1
product: C=C1N=C(C)C(=N)O1.N
barrier: 52.2 ± 0.6 kcal/mol
reaction energy: 5.9 ± 0.6 kcal/mol

reactant: C=C1NC(C)(N)C(=N)O1
product: C=C([NH-])OC(=N)C(C)=[NH2+]
barrier: 62.5 ± 2.1 kcal/mol
reaction energy: 59.5 ± 2.1 kcal/mol

reactant: C=C1NC(C)(N)C(=N)O1
product: CC1=NC(C)(N)C(=N)O1
barrier: 66.2 ± 0.6 kcal/mol
reaction energy: -12.3 ± 0.6 kcal/mol

reactant: C=C1NC(C)(N)C(=N)O1
product: C=C=NC(C)(N)C(=N)O
barrier: 66.5 ± 0.6 kcal/mol
reaction energy: 17.2 ± 0.6 kcal/mol

reactant: CCN1SS1.N=C/C(Cl)=C/O
product: N=C[C@@H](Cl)[C@H](O)CCN1SS1
barrier: 94.1 ± 0.8 kcal/mol
reaction energy: -12.4 ± 0.8 kcal/mol